Easiest reactions found, calculated (gas phase, no zero-point energy; reactants and products apart; machine-learned potential)

Start: C/C=C(/CCO)N1C=NC1C
1. C\C=N/C=N/C(=C\C)CCO; barrier 26.2 ± 0.8 kcal/mol   ΔE -9.1 ± 0.8 kcal/mol  (ring opening)
2. C#N.C/C=C(CCO)\N=C\C; barrier 54.4 ± 2.1 kcal/mol   ΔE -1.4 ± 0.8 kcal/mol  (retro-[2+2] cycloaddition)
3. [C-]#[N+]C(C)N/C(=C\C)CCO; barrier 60.6 ± 0.8 kcal/mol   ΔE -3.7 ± 0.8 kcal/mol

Start: Cc1nc(P)co1.O=Nc1n[nH]o[nH]o1
1. Cc1nc(P[NH+]([O-])c2n[nH]o[nH]o2)co1; barrier 16.8 ± 1.1 kcal/mol   ΔE -9.1 ± 1.1 kcal/mol  (addition)
2. C[C@H]1N=C(P)[C@H](n2nc(N=O)o[nH]o2)O1; barrier 54.1 ± 1.1 kcal/mol   ΔE -2.7 ± 1.1 kcal/mol  (addition)
3. C[C@H]1N=C(P)[C@H](n2o[nH]nc(N=O)o2)O1; barrier 57.6 ± 1.1 kcal/mol   ΔE -2.1 ± 1.1 kcal/mol  (addition)

Start: C#CC1(C=O)CCC1(C)C
1. C#C/C(=C/O)CCC(=C)C; barrier 36.3 ± 0.4 kcal/mol   ΔE 2.5 ± 0.4 kcal/mol
2. C=C=C(C=O)CCC(=C)C; barrier 41.3 ± 0.4 kcal/mol   ΔE -6.9 ± 0.4 kcal/mol
3. C#C/C(=C\O)CCC(=C)C; barrier 50.0 ± 0.4 kcal/mol   ΔE 0.7 ± 0.4 kcal/mol
4. C#CC(=C)C=O.C=C(C)C; barrier 50.0 ± 2.1 kcal/mol   ΔE 19.6 ± 0.4 kcal/mol  (retro-[2+2] cycloaddition)
5. C#CC(=C=O)CCC(C)C; barrier 51.1 ± 2.0 kcal/mol   ΔE -1.0 ± 0.4 kcal/mol
6. CC1(C)CCC2OC=C=C21; barrier 57.3 ± 0.4 kcal/mol   ΔE 18.2 ± 0.4 kcal/mol

Start: CCOC(=O)[BH2-][OH+]CC(=O)F
1. BOCC(=O)F.CCOC=O; barrier 49.9 ± 0.8 kcal/mol   ΔE -7.0 ± 0.8 kcal/mol
2. C=C(O)F.CCOC(=O)BO; barrier 54.4 ± 0.8 kcal/mol   ΔE -9.4 ± 0.8 kcal/mol

Start: C/N=C1/COC(N)O1
1. CNC(=O)COC=N; barrier 32.7 ± 0.6 kcal/mol   ΔE -10.7 ± 0.6 kcal/mol
2. C/N=C(\N)COC=O; barrier 52.5 ± 0.6 kcal/mol   ΔE -8.9 ± 0.6 kcal/mol
3. C/N=C(\O)COC=N; barrier 56.5 ± 0.6 kcal/mol   ΔE 7.2 ± 0.6 kcal/mol
4. C/N=C(/CO)OC=N; barrier 60.6 ± 0.6 kcal/mol   ΔE 12.7 ± 0.6 kcal/mol
5. CNC1=COC(N)O1; barrier 80.2 ± 0.6 kcal/mol   ΔE 14.4 ± 0.6 kcal/mol  ([1,3] hydrogen shift)

Start: C=C[C@](C)(N)[C@H](N)S
1. C=C[C@](C)(N)[C@H]([NH3+])[S-]; barrier 26.8 ± 0.6 kcal/mol   ΔE 15.2 ± 0.6 kcal/mol  ([1,3] hydrogen shift)
2. C/C=C(/C)N.NC=S; barrier 36.9 ± 0.6 kcal/mol   ΔE 1.5 ± 0.6 kcal/mol
3. C/C=C(/C)N.N=CS; barrier 46.0 ± 0.6 kcal/mol   ΔE 12.6 ± 0.6 kcal/mol
4. C[C@@H]1S[C@@H](N)[C@@]1(C)N; barrier 59.2 ± 2.1 kcal/mol   ΔE -9.6 ± 0.6 kcal/mol